Calculated relative energies of isomers, eV (gas phase, electronic energies; best shapes found; from a machine-learned potential)

C=CC(C)(C#N)C(=O)F < C[C@]1(C#N)C=CO[C@H]1F < N#C[C@@]12C[C@@H]1CO[C@H]2F < C[C@H]1OC=C[C@@]1(F)C#N < CC(F)/C(C#N)=C\C=O < C/C(=C/C=O)C(F)C#N < C[C@]1(C#N)C[C]O[C@H]1F < CC1(C#N)CC=[O+][C-]1F
0.00, 0.30 ± 0.03, 0.45 ± 0.03, 0.49 ± 0.03, 0.53 ± 0.03, 0.71 ± 0.03, 2.17 ± 0.03, 2.62 ± 0.09

S=C1C[C@H](S)[C@H](Cl)O1 < O[C@@H](Cl)[C@@H]1CC(=S)S1 < O=C(Cl)C(S)CC=S < O=CC(S)CC(=S)Cl < SC1=C[C@H](S)[C@H](Cl)O1 < S[C@]12C[C@H](S1)[C@H](Cl)O2 < C=C(S)OC(Cl)C=S
0.00, 0.20 ± 0.02, 0.29 ± 0.02, 0.47 ± 0.03, 0.62 ± 0.02, 0.98 ± 0.02, 1.49 ± 0.02

CB(C)[C@](S)(C=O)[C@H](C)CN < CB(C)[C@](S)(CO)[C@H](C)C=N < CB(C)[C@]1(S)CONC[C@H]1C < CONCC(C)C(=S)B(C)C < CCCNOCC(=S)B(C)C
0.00, 0.15 ± 0.03, 1.23 ± 0.03, 1.92 ± 0.03, 1.99 ± 0.03

C/C=C1/CCC(=S)C1=O < S=C1CCC2=C1OCC2 < SC1=C2OCC=C2CC1 < SC1=C2OCCC2=CC1 < SC1=CCC2=C1OCC2
0.00, 0.02 ± 0.03, 0.17 ± 0.03, 0.26 ± 0.03, 0.38 ± 0.03

[O-]c1cccc(CCl)c1 < [O-]/C=C1\C=CC=C1CCl < [O-]C1=C/C(=C\Cl)CC=C1 < Oc1[c-]c(CCl)ccc1 < Oc1[c-]ccc(CCl)c1 < Oc1cc[c-]c(CCl)c1 < Oc1c[c-]cc(CCl)c1
0.00, 0.38 ± 0.03, 1.08 ± 0.03, 1.50 ± 0.03, 1.63 ± 0.03, 2.05 ± 0.03, 2.09 ± 0.03

N#Cc1ccc(-c2cccc([O-])c2)cc1 < N#Cc1ccc(-c2cc[c-]c(O)c2)cc1 < N#Cc1c[c-]c(-c2cccc(O)c2)cc1
0.00, 1.62 ± 0.05, 1.71 ± 0.05